Calculated reaction energies (electronic energies, gas phase; reactants and products apart; closed-shell steps only)

CO/C(C)=C(/N)C(C)Br

| product | reaction energy (kJ/mol) | kind |
|---|---|---|
| Br.C=C(OC)/C(N)=C\C | 78 ± 3 | loss of hydrogen bromide |
| CC(=O)[C@@](C)(N)[C@@H](C)Br | -96 ± 3 | [1,3] shift of a group |
| C=C=C(N)C(C)Br.CO | 130 ± 3 | loss of methanol |


PCC(P)=S

| product | reaction energy (kJ/mol) | kind |
|---|---|---|
| P=C(S)CP | 3 ± 1 | [1,3] hydrogen shift |
| PC1(S)CP1 | 2 ± 2 |  |
| PC1(P)CS1 | 6 ± 1 |  |
| P/C=C(\P)S | 19 ± 1 |  |
| P.S=C1CP1 | 137 ± 2 |  |


FC1=CC2CN12.OC1NC=C1P

| product | reaction energy (kJ/mol) | kind |
|---|---|---|
| O[C@@H]1N[C@@H]([C@@]2(F)C[C@@H]3CN32)C1=P | -203 ± 4 | addition |
| O[C@@H]1N=C[C@]1(P)[C@]1(F)C[C@H]2CN21 | -206 ± 4 | addition |
| O[C@@H]1N=C[C@]1(P)[C@@H]1[C@H]2CN2[C@H]1F | -177 ± 4 | addition |
| F[C@@]1(O[C@H]2NC=C2P)C[C@H]2CN21 | -165 ± 4 | addition |


CNC(/N=C\C#N)ON

| product | reaction energy (kJ/mol) | kind |
|---|---|---|
| C=N.N#CC/N=C/ON | 54 ± 3 |  |


CCOC(C)(CN)C(C)=N

| product | reaction energy (kJ/mol) | kind |
|---|---|---|
| C=C(N)C(C)(CN)OCC | 23 ± 3 | [1,3] hydrogen shift |
| C[C@@]1(N)CCO[C@@]1(C)CN | -47 ± 3 |  |
| C.CCOC(C)(C#N)CN | 26 ± 3 | loss of methane |
| C=C=N.CC[OH+][C-](C)CN | 447 ± 3 |  |


C=C1N=CCC1(C)C

| product | reaction energy (kJ/mol) | kind |
|---|---|---|
| CC1=NC=CC1(C)C | -11 ± 2 | [1,5] hydrogen shift |
| C[C@@]12CC=N[C@]1(C)C2 | 33 ± 2 |  |